Easiest reactions found, calculated (electronic energies, gas phase; relative to separate molecules; products apart, ions in contact; closed-shell steps only; ±0.7 kcal/mol)

CB(C)N.CC(N)(F)NN

| product | barrier (kcal/mol) | reaction energy (kcal/mol) |
|---|---|---|
| C.CB(N)CC(N)(F)NN | 66.7 | -2.7 |


C=C(C(=O)C#CC)N(N)P

| product | barrier (kcal/mol) | reaction energy (kcal/mol) |
|---|---|---|
| C=C(C(=O)C#CC)N([NH3+])[PH-] | 43.3 | 36.1 |
| CC#C/C([O-])=C(\C)[N+](N)=P | 53.8 | 0.4 |
| C=C=C=C([O-])/C(C)=[N+](\N)P | 60.7 | 24.6 |
| C=C1C(C#CC)OPN1N | 60.9 | -17.5 |
| C#CN(N)P.CC=C=C=O | 76.7 | 50.0 |


OC[N+]#CB(O)O

| product | barrier (kcal/mol) | reaction energy (kcal/mol) |
|---|---|---|
| [C-]#[N+]C[OH+]B(O)O | 49.6 | 17.3 |
| O[B-](O)=C=[N+]=C=[OH+].[H][H] | 94.6 | 76.1 |
| OB[O+]=C=NCO | 118.3 | 30.2 |